Computed barriers for different R in [R]C1CO1 with hydrogen fluoride (gas phase, no zero-point energy; relative to separate molecules; lowest routes found; from a machine-learned potential, ±0.02 eV)

R = difluoromethyl: F.FC(F)C1CO1 → OCC(F)C(F)F

barrier, reaction energy (eV)
- ethynyl  1.76  -1.08
- methoxymethyl  1.89  -1.12
- H  1.92  -1.14
- difluoromethyl  2.10  -1.09
- carboxy  2.18  -1.03